Computed reactions, easiest found (electronic energies, gas phase; relative to separate molecules; products apart, ions in contact; closed-shell steps only)

product, barrier, reaction energy (eV)

**N=N/C=N/O.O=C=C1CC1O**
[O-]C(/[NH+]=N\C=N\O)=C1/CC1O	0.94 ± 0.09	0.20 ± 0.10
O=C1NN=CN(O)[C@]12C[C@@H]2O	1.01 ± 0.09	-2.81 ± 0.03
**COC(Br)CCN**
COC1CC[NH2+]1.[Br-]	1.50 ± 0.02	0.52 ± 0.02
Br.CO/C=C/CN	1.52 ± 0.02	0.98 ± 0.02
CO/C=C\C[NH3+].[Br-]	1.72 ± 0.02	0.43 ± 0.02
CO/C=C/C[NH3+].[Br-]	2.41 ± 0.02	0.40 ± 0.02
COCC(Br)CN	2.61 ± 0.02	0.21 ± 0.02
CBr.NCCC=O	3.03 ± 0.03	0.32 ± 0.02
C=CC(Br)OC.N	3.04 ± 0.02	0.74 ± 0.02
C=N.COC(C)Br	4.70 ± 0.02	0.95 ± 0.02
**[N-]=[N+]=NC1CCCO1**
C1=NCCCO1.N#N	1.57 ± 0.02	-2.33 ± 0.02
C1=COCC1.[N-]=[N+]=N	1.79 ± 0.03	0.96 ± 0.02
N=N/N=C1/CCCO1	2.60 ± 0.03	0.22 ± 0.02
C1=N/N=N\OCCC/1	2.76 ± 0.02	2.28 ± 0.03
[N-]=[N+]=NCCCC=O	3.09 ± 0.03	0.13 ± 0.02
**CC#CCCC(Br)C(C)=O**
C=C(Br)C(C)=O.C=C=CC	2.45 ± 0.03	1.26 ± 0.03
Br.CC#CC/C=C/C(C)=O	2.49 ± 0.03	0.82 ± 0.03
CC1=C=CC[C@H](Br)[C@@]1(C)O	2.51 ± 0.03	0.84 ± 0.03
CC1=C=CC[C@H](Br)[C@]1(C)O	2.54 ± 0.03	0.87 ± 0.03
CC(C)=C1CCC(Br)C1=O	3.60 ± 0.03	-1.27 ± 0.03
C=C=O.CC#CCCCBr	4.00 ± 0.03	1.20 ± 0.03
**C#CC(C)(CN)ON**
C=C=C(C)CN.N=O	1.92 ± 0.03	1.03 ± 0.02
CC(=C=CCN)ON	3.01 ± 0.03	-0.06 ± 0.02
CC1(ON)C=CNC1	3.55 ± 0.03	-1.27 ± 0.02
**C=C1CON(S)C(=C)N1Cl**
C=C(C=O)N(Cl)C(=C)NS	1.71 ± 0.09	-1.48 ± 0.03
C=C1N2OCC(C)(S2)N1Cl	1.91 ± 0.03	-0.62 ± 0.03
C=C(CO)N(Cl)C(=C)N=S	1.92 ± 0.03	-0.52 ± 0.09
C=C(N(O)S)N(Cl)C1=CC1	4.20 ± 0.03	1.99 ± 0.03